Isomers, calculated energies in kJ/mol (gas phase, electronic energies; best shapes found; ±3 kJ/mol)

C=C(O)P(C)C  0
CP1CC1(C)O  23
CP(C)C[C]O  192

CC1CBC(=O)/C1=C/F  0
CC1C[BH-](C#[O+])/C1=C/F  15
CC1C[B-](C#[O+])=C1CF  39
BC(=O)/C(=C/F)C(=C)C  85
C[C@@H]1CBC2=C1[C@@H](F)O2  95
C=BC(=O)/C(=C/F)CC  111
CC1CB=C(O)/C1=C/F  166